Calculated reaction energies (gas phase, no zero-point energy; machine-learned potential)

reactant: C=NC#CC1CS/C1=C\C
product: C[C@@H]1CN=C=C2[C@@H]3CS[C@@]213
reaction energy: +89 ± 3 kJ/mol

reactant: C=NC#CC1CS/C1=C\C
product: C=NC=C=CCSC#CC
reaction energy: +59 ± 3 kJ/mol

reactant: C=NC#CC1CS/C1=C\C
product: C=[N+]=C=C1CC1/C([S-])=C/C
reaction energy: +199 ± 9 kJ/mol